Loss of hydrogen chloride, calculated (electronic energies, gas phase; products apart; closed-shell steps only; ±2 kJ/mol)

reaction energy in kJ/mol
- CCC(Cl)(CC)CF → C/C=C(\CC)CF.Cl: 84
- C#CB(N)O[C@]1(Cl)C[C@H]1CC → C#CB(N)OC1=CC1CC.Cl: 183
- CC/C(C)=C(\NP[SiH3])C(F)Cl → C=C(CC)/C(=C\F)NP[SiH3].Cl: 78
- C/C(CCl)=C(\Cl)CCl → C=C(Cl)/C(C)=C\Cl.Cl: 74
- CCC(C)=C=C(C)Cl → CC#C/C(C)=C/C.Cl: 64
- CC/C(C)=C(\NP[SiH3])C(F)Cl → C/C=C(C)\C(=C\F)NP[SiH3].Cl: 60
- COC1(C)OCCN=C1Cl → Cl.[C-]#[N+]CCOC(=C)OC: 160
- CCC(C)=C=C(C)Cl → C=C(C#CC)CC.Cl: 69
- COC(=O)CC(=S)Cl → COC(=O)C=C=S.Cl: 72
- CCC(C)=C=C(C)Cl → C=C=C=C(C)CC.Cl: 109